Calculated start, saddle point and product (gas phase, electronic energies; machine-learned potential, ±2 kJ/mol)

[SiH3]c1ncccn1 → [SiH3][n+]1[c-]nccc1 ([1,2] shift of a group)

Reactant (Å):
C 0.1 2.1 -0.1
C 1.2 1.3 0.4
N 1.1 -0.0 0.4
C -0.1 -0.6 0.0
N -1.1 0.1 -0.4
C -1.0 1.4 -0.5
Si -0.2 -2.4 0.1
H 0.2 3.2 -0.1
H 2.1 1.8 0.7
H -1.9 2.0 -0.8
H 0.6 -2.9 1.2
H -1.6 -2.8 0.3
H 0.3 -3.0 -1.2

Transition state (Å), 165 kJ/mol above it:
C 0.0 2.0 -0.0
C 1.4 1.6 0.2
N 1.8 0.3 0.4
C 0.9 -0.6 0.2
N -0.4 -0.3 -0.1
C -0.9 0.9 -0.2
Si -0.5 -2.2 -0.0
H -0.3 3.0 -0.1
H 2.1 2.3 0.4
H -1.9 1.1 -0.4
H -0.3 -2.8 1.3
H -2.0 -2.3 -0.3
H 0.1 -2.9 -1.2

Product (Å), at 151 kJ/mol:
C 0.0 1.9 -0.0
C 1.4 1.7 0.2
N 2.0 0.5 0.4
C 1.3 -0.7 0.2
N -0.1 -0.5 -0.0
C -0.7 0.7 -0.1
Si -0.8 -2.1 -0.1
H -0.4 2.8 -0.1
H 2.0 2.5 0.3
H -1.8 0.7 -0.3
H -0.7 -2.8 1.2
H -2.2 -1.9 -0.4
H -0.2 -2.8 -1.2

Bond lengths, start to saddle to product (Å; atoms in order): C4-Si7 1.89, 2.06, 2.53; N5-Si7 2.77, 1.85, 1.78